Calculated reactions (gas phase, electronic energies; reactants and products apart)

reactant: CC1(Cl)N=C2[PH:1][N:2]2N1
product: CC1(Cl)N=C([PH-:1])[N:2]=[NH+]1
bonds: broken P1-N2
barrier: 3.7 ± 0.6 kcal/mol
reaction energy: -10.1 ± 2.1 kcal/mol

reactant: C[C:1]1([Cl:2])N=C2PN2[NH:3]1
product: C[C:1]1=[N:3]N2PC2=N1.[ClH:2]
bonds: broken C1-Cl2, N3-H4; formed Cl2-H4
barrier: 13.8 ± 0.6 kcal/mol
reaction energy: -3.6 ± 0.6 kcal/mol

reactant: CC1(Cl)NN2C(=[N:1]1)[PH:2]2
product: CC1(Cl)NN2C(=[P:2]2)[NH:1]1
bonds: broken P2-H3; formed N1-H3
barrier: 51.5 ± 0.6 kcal/mol
reaction energy: -0.2 ± 0.6 kcal/mol

reactant: CN(C)C(=[O:1])[OH:2].OC1P[C:4]1=[CH2:3]
product: CN(C)C([O:1][C@@:4]1([CH3:3])P[C@@H]1O)=[O:2]
bonds: broken O2-H5; formed O1-C4, H5-C3
barrier: 28.4 ± 0.8 kcal/mol
reaction energy: -24.1 ± 0.8 kcal/mol

reactant: CN(C)C(=O)[OH:1].OC1P[C:3]1=[CH2:2]
product: CN(C)C(=O)[O:1][CH2:2][C@H:3]1P[C@@H]1O
bonds: broken O1-H4; formed O1-C2, H4-C3
barrier: 47.8 ± 0.8 kcal/mol
reaction energy: -24.9 ± 0.8 kcal/mol

reactant: C=C1C(O)[PH:3]1.CN(C)[C:1](O)=[O:2]
product: C=C1[C@H](O)[P:3]1[O:2][C@H:1](O)N(C)C
bonds: broken P3-H4; formed C1-H4, O2-P3
barrier: 55.9 ± 0.8 kcal/mol
reaction energy: 4.0 ± 0.8 kcal/mol

reactant: CN(C)[C:1](O)=[O:2].O[CH:4]1PC1=[CH2:3]
product: CN(C)[C:1](O)([OH:2])[CH2:3]C1=[PH]=[C:4]1O
bonds: broken C4-H5; formed C1-C3, O2-H5
barrier: 56.4 ± 0.8 kcal/mol
reaction energy: 10.1 ± 0.8 kcal/mol